Easiest reactions found, calculated (gas phase, electronic energies; reactants and products apart; closed-shell steps only)

reaction, reaction energy, barrier (kcal/mol)
COCC(N)N>>COCC=N.N,15.7 ± 0.4,55.8 ± 0.4
COCC(N)N>>CO.NC1CN1,30.0 ± 0.4,84.7 ± 0.4
COCC(N)N>>C.NC(N)C=O,0.4 ± 0.4,91.3 ± 2.1
COCC(N)N>>CNC(N)CO,-3.6 ± 0.4,98.0 ± 0.4
C=C(S)C1=CC1.CNCC(N)=S>>CNC[C@@]1(N)SCC(S)=C2C[C@H]21,-28.3 ± 0.8,22.3 ± 0.9
C=C(S)C1=CC1.CNCC(N)=S>>CNCC(N)(S)CC(=S)C1=CC1,-5.9 ± 0.8,26.4 ± 0.8
C=C(C)[C@@H](N)[Si@@H](O)ON>>CC(C)(C=[NH2+])[SiH]([O-])ON,19.6 ± 0.6,41.5 ± 0.6
C=C(C)[C@@H](N)[Si@@H](O)ON>>C=C(C)[C@@H](N)O[Si@H](N)O,-60.8 ± 0.6,48.2 ± 2.1
C=C(C)[C@@H](N)[Si@@H](O)ON>>C=C(C)C(N)[Si](N)(O)O,-74.2 ± 0.6,58.4 ± 0.6
C=C(C)[C@@H](N)[Si@@H](O)ON>>C=C(C)C(N)[SiH2]O.N=O,70.4 ± 0.6,83.9 ± 0.6
CN(CF)/C(N)=C/O>>CC(O)/C(N)=N/CF,-19.2 ± 0.6,80.6 ± 2.1